Easiest calculated reactions found for N#CCC1=CC(=O)NC1=O, by partner (gas phase, electronic energies; relative to separate molecules; machine-learned potential, ±0.9 kcal/mol)

| partner | products | barrier (kcal/mol) | reaction energy (kcal/mol) |
|---|---|---|---|
| dimethylborane | CB(C)OC1C=C(CC#N)C(=O)N1 | 7.9 | -42.5 |
| cyclopentadiene | N#CC[C@]12C(=O)NC(=O)[C@H]1[C@@H]1C=C[C@H]2C1 | 12.7 | -32.3 |
| 2-methoxybutadiene | COC1=CC[C@H]2C(=O)NC(=O)[C@@]2(CC#N)C1 | 15.3 | -44.2 |
| vinyl alcohol | N#CC[C@H]1C(=O)NC(=O)[C@@H]1CC=O | 24.3 | -31.1 |
| hydrogen fluoride | N#CCC1=CC(O)(F)NC1=O | 36.8 | +1.9 |
| ethanol | CCOC1(O)NC(=O)C=C1CC#N | 37.7 | -1.3 |